Calculated reactions, lowest barriers found (gas phase, electronic energies; relative to separate molecules; machine-learned potential, ±3 kJ/mol)

C=C(S)S.COC/C=C\Cl
  COCC(CCl)CC(=S)S   activation energy 88 kJ/mol, reaction energy -149 kJ/mol  (addition)
  COCCC(Cl)CC(=S)S   activation energy 95 kJ/mol, reaction energy -152 kJ/mol  (addition)